Computed reactions, easiest found (gas phase, electronic energies; relative to separate molecules; ±0.8 kcal/mol)

{
  "reactant": "C=C(S)C(C)F.[C]1C=NCN1",
  "reactions_kcal_mol": [
    {
      "product": "C=C(S[C@H]1C=NCN1)[C@@H](C)F",
      "barrier": 0.2,
      "reaction_energy": -45.3,
      "type": "addition"
    }
  ]
}